[2+1] cycloaddition, calculated (gas phase, electronic energies; relative to separate molecules; ±0.7 kcal/mol)

(barrier, reaction energy; kcal/mol)
- C=[N+]=[N-].COC(=O)/C=C\O → C=NN1[C@H](C(=O)OC)[C@@H]1O: 34.1, +3.9
- C=[N+]=[N-].COC(=O)/C=C/C(=O)O → C=NN1[C@@H](C(=O)O)[C@@H]1C(=O)OC: 33.0, +0.3
- C=CC(=O)OC.C=[N+]=[N-] → C=NN1CC1C(=O)OC: 27.3, -3.6
- C=[N+]=[N-].CO/C=C/C(=O)OC → C=NN1[C@@H](OC)[C@@H]1C(=O)OC: 28.4, +1.6